[1,3] hydrogen shift, calculated (gas phase, electronic energies; closed-shell steps only; from a machine-learned potential, ±3 kJ/mol)

barrier, reaction energy in kJ/mol
C[C@@H]1CC[C@](F)(Cl)OC1=O>>CC1=C(O)OC(F)(Cl)CC1  310  65
CO/C(Cl)=C(/S)NO>>CO/C(Cl)=C(/[S-])[NH2+]O  132  48
C=CS(=O)(=O)CCC#CC>>C=C=S(=O)(O)CCC#CC  274  234
C=C=CCN(CS)C(C)C>>C=C=CC[NH+](C[S-])C(C)C  115  68
C/C(=C\CN)N(S)CN>>C/C(=[C-]\C[NH3+])N(S)CN  301  295
C=CS(=O)(=O)CCC=O>>C=CS(=O)(=O)C/C=C\O  295  16
C=CS(=O)(=O)CCN(C)C>>C=CS(=O)(O)=CCN(C)C  266  195
C#CC(C)(/C=C\O)/C(O)=C\C>>C#CC(C)(/C=C\O)C(=O)CC  231  -60
C[C@@H]1CP1[C@@H](N)S>>C[C@@H]1CP1[C@@H]([NH3+])[S-]  134  91
C[C@@H](N)[C@H](O)C(=S)Br>>CC(N)/C(O)=C(\S)Br  274  1